Isomers, calculated energies in kcal/mol (gas phase, no zero-point energy; best shapes found; from a machine-learned potential, ±0.5 kcal/mol)

isomer,energy
CCC1=C=C(N(C)C)NC1,0
C/C=C(\C#CN(C)C)CN,2
C/C=C1\C(=C/N(C)C)C1N,14

---

isomer,energy
CCC1N=CCN1,0
C=NC(CC)N=C,20
C=N[C-](CC)[NH+]=C,39

---

isomer,energy
CC(F)C(O)=P,0
C/C(F)=C(/O)P,2
C[C@@]1(F)P[C@@H]1O,9

---

isomer,energy
CC#CC(=O)CS,0
CC=C=C(O)C=S,3
CC#CC1(O)CS1,10
CC(O)=C=C1CS1,15
C=C=C=C(O)CS,18
C=[S+][C-](O)C#CC,43